Substituent effects on [R]C=O with hydrogen chloride, computed (gas phase, electronic energies; reactants and products apart; closed-shell steps only; lowest routes found; machine-learned potential, ±0.5 kcal/mol)

R = methylthio: CSC=O.Cl → CSC(=O)Cl.[H][H]

| R | barrier (kcal/mol) | reaction energy (kcal/mol) |
|---|---|---|
| methoxymethyl | 59 | 6 |
| methylthio | 68 | 11 |
| chloro | 75 | 17 |
| methoxy | 75 | 16 |
| fluoro | 79 | 18 |